Calculated reactions, lowest barriers found (gas phase, electronic energies; relative to separate molecules; products apart, ions in contact; closed-shell steps only; from a machine-learned potential)

reaction, barrier, reaction energy (kcal/mol)
C=C(C=C=N)C(C)C -> CC(C)C1=CC(=N)C1 | 36.7 ± 0.6 | -1.9 ± 0.6
C=C(C=C=N)C(C)C -> C/C(=C\C#N)C(C)C | 38.5 ± 0.6 | -27.4 ± 0.6
C=C(C=C=N)C(C)C -> C=C(C(C)C)C1C=N1 | 63.5 ± 0.6 | 20.3 ± 0.6
C=C(C=C=N)C(C)C -> C#CC(C)C.C#CN | 80.2 ± 0.6 | 53.5 ± 0.6
C=NC(O)O.CNSC=C=S -> CNSC#CSCNC(O)O | 14.1 ± 0.8 | -11.0 ± 0.8
C=NC(O)O.CNSC=C=S -> CN(CNC(O)O)SC=C=S | 32.6 ± 0.8 | -22.0 ± 0.8
C=NC(O)O.CNSC=C=S -> CNSC(C=S)CN=C(O)O | 35.3 ± 0.8 | -40.6 ± 0.8
C=CCC(CC)CN -> CC[C@@H]1CN[C@H](C)C1 | 53.2 ± 0.6 | -14.2 ± 0.6
C=CCC(CC)CN -> C/C=C\CN.C=CC | 60.5 ± 0.6 | 22.7 ± 0.6
C=CCC(CC)CN -> CC[C@@H]1C[C@H](C)[C@H]1N | 65.8 ± 2.1 | -3.1 ± 0.6
C=CCC(CC)CN -> C=CCC(=C)CC.N | 74.9 ± 0.6 | 12.0 ± 0.6
C=CCC(CC)CN -> CC[C@@H]1CCC[C@@H]1N | 99.3 ± 0.6 | -18.6 ± 0.6
C=CCC(CC)CN -> C#C.CCC(C)CN | 119.5 ± 2.1 | 37.4 ± 0.6
COCOC(C)N -> CC=N.COCO | 50.7 ± 0.5 | 15.6 ± 0.5
COCOC(C)N -> C=CN.COCO | 57.5 ± 0.5 | 18.6 ± 0.5
COCOC(C)N -> C.CC(N)OC=O | 89.5 ± 2.1 | -17.1 ± 0.5
C=C(COC)/C(CC)=C(/C)N -> CC/C(C(C)=N)=C(/C)COC | 30.0 ± 0.8 | -2.2 ± 0.8
C[C@@H]1SNCC[C@H]1S -> CC1C(S)CC[NH+]1[S-] | 60.5 ± 2.1 | 20.9 ± 0.6
C[C@@H]1SNCC[C@H]1S -> C=C[C@@H](S)[C@H](C)SN | 76.7 ± 0.6 | 17.8 ± 0.6
C[C@@H]1SNCC[C@H]1S -> CC1=CCCNS1.S | 78.1 ± 0.6 | 19.0 ± 0.6
C[C@@H]1SNCC[C@H]1S -> C[C@H](S)[C@H](S)CC=N | 98.5 ± 2.1 | 7.9 ± 0.6
C[C@@H]1SNCC[C@H]1S -> C=NS[C@@H](C)[C@@H](C)S | 107.0 ± 0.6 | 17.1 ± 0.6
C[C@@H]1SNCC[C@H]1S -> CCNSC(C)C=S | 107.3 ± 0.6 | 20.3 ± 0.6
CC/N=C(/N)S/C(F)=C/C=N -> CCN=C=N.N=CCC(F)=S | 36.3 ± 0.8 | 16.9 ± 0.8
CC/N=C(/N)S/C(F)=C/C=N -> CCN=C=N.N=C/C=C(\F)S | 36.5 ± 0.8 | 22.0 ± 0.8
CC/N=C(/N)S/C(F)=C/C=N -> CCNC(=N)S/C(F)=C/C=N | 49.1 ± 0.8 | -1.4 ± 0.8
C/C=C1\NCS1 -> C=[NH+]/C([S-])=C\C | 29.0 ± 0.4 | 15.1 ± 0.4
CNC(C)C#CC(C)=C=O -> C=N.CC=C=CC(C)=C=O | 48.4 ± 0.7 | 15.9 ± 0.7
CNC(C)C#CC(C)=C=O -> C=C1C(=O)/C1=C\C(C)NC | 78.3 ± 0.7 | 22.1 ± 0.7
CNC(C)C#CC(C)=C=O -> C[C@@H]1C#C[C@@H](C)N(C)C1=O | 79.0 ± 0.7 | 0.8 ± 0.7
CNC(C)C#CC(C)=C=O -> CC(=C=O)/C=C1\C(C)N1C | 86.0 ± 0.7 | 3.2 ± 0.7
CSC(=O)C1=C=C(C)COC1 -> C=C(C#CC)C(=O)SC.C=O | 30.1 ± 0.8 | 3.9 ± 0.8
CSC(=O)C1=C=C(C)COC1 -> C=C(C)C#CC(=O)SC.C=O | 33.5 ± 0.8 | 8.0 ± 0.8
C=NC1=CC(=O)O1 -> C=NC(=O)C=C=O | 2.9 ± 0.5 | -19.2 ± 0.5
C=NC1=CC(=O)O1 -> C#CN=C.O=C=O | 32.3 ± 0.5 | -4.0 ± 0.5
CNc1noon(C)p1C.OCN=S -> C=P1=[N+](C)OON=C1NC.OCN[S-] | 34.4 ± 2.2 | 22.9 ± 2.2